Loss of hydrogen, calculated (gas phase, no zero-point energy; products apart, ions in contact; closed-shell steps only; from a machine-learned potential, ±0.5 kcal/mol)

(barrier, reaction energy; kcal/mol)
CO/C=C/C(N)[O-] | CO/C=C/C(=N)[O-].[H][H] | 31.9 | -7.2
C/C(S)=N/CCCN | CC(=S)/N=C/CCN.[H][H] | 52.0 | 30.1
C[S+]1COCO1 | C=[S+]COC=O.[H][H] | 67.5 | 24.6
O=C1CC(O)[SiH2]N1 | O=CCC(=O)[NH+]=[SiH-].[H][H] | 70.1 | 58.0
CC(C)OC(C)[SiH2]Cl | C[C@H]1C[Si@@H](Cl)[C@@H](C)O1.[H][H] | 77.9 | 10.4
C[SiH]1CNC1 | C=[Si]1CNC1.[H][H] | 90.8 | 57.8